CC(=N)OC(F)(F)F with 6 partners: lowest calculated barriers found (electronic energies, gas phase; reactants and products apart; from a machine-learned potential, ±3 kJ/mol)

hydrazoic acid: CC(N)(N=[N+]=[N-])OC(F)(F)F, barrier 76 kJ/mol, ΔE -52 kJ/mol
dimethylamine: CC(=N)N(C)C.OC(F)(F)F, barrier 86 kJ/mol, ΔE -46 kJ/mol
phosphaethene: C=C(NPC)OC(F)(F)F, barrier 98 kJ/mol, ΔE -97 kJ/mol
cyclopentadiene: C[C@@]1(OC(F)(F)F)N[C@@H]2C=C[C@H]1C2, barrier 110 kJ/mol, ΔE -49 kJ/mol
methyl azide: CN1N=NNC1(C)OC(F)(F)F, barrier 116 kJ/mol, ΔE -56 kJ/mol
hydrogen sulfide: CC(N)(S)OC(F)(F)F, barrier 153 kJ/mol, ΔE -35 kJ/mol